Loss of methanethiol, calculated (gas phase, electronic energies; products apart; closed-shell steps only; ±2 kJ/mol)

(reaction energy, barrier; kJ/mol)
C=CC(O)(CF)CS | C=CC(=O)CF.CS | +62 | 361
CPC(C)P(C)SC | C=PC(C)PC.CS | +171 | 296
CS[C@]1(C)C=C(C)[C@H]1C | C=C1C=C(C)C1C.CS | +97 | 263
CNC(C)(S)SC | C/N=C(/C)S.CS | +50 | 181
C=C(C=N)C(N)(SC)SS | C=C(C=N)C(=N)SS.CS | +63 | 193
CNC(C)(CN)SC | CN/C(C)=C/N.CS | +82 | 295
CNC(C)(COC)COCS | CNC(C)(C=O)COC.CS | +17 | 327
CNC(C)(S)SC | CNC(C)=S.CS | +6 | 125